Calculated reactions, lowest barriers found (electronic energies, gas phase; relative to separate molecules; from a machine-learned potential, ±1.8 kJ/mol)

Start: N#C/C=C/Cl.P

| product | barrier (kJ/mol) | reaction energy (kJ/mol) |
|---|---|---|
| N=C(P)/C=C/Cl | 222 | -33 |
| N=C=CC(P)Cl | 242 | 4 |